Computed activation energies (gas phase, electronic energies; relative to separate molecules; from a machine-learned potential, ±0.04 eV)

C=C(CO)CF.CC(=O)N(C)N

| product | barrier (eV) | kind |
|---|---|---|
| CN(N)C(C)(O)C/C(=C/F)CO | 1.96 | addition |
| CC(=O)N(C)NCC(CO)CF | 3.37 | addition |